Calculated reactions, lowest barriers found (gas phase, no zero-point energy; reactants and products apart)

# CCO/C=N\O.S[C@H]1[C@@H]2O[C@]12Br
→ CCO.O/N=C\S[C@H]1[C@@H]2O[C@@]21Br: barrier 47.4 ± 0.8 kcal/mol, energy change -6.1 ± 0.8 kcal/mol

* * *

# CO[C@]1(F)CC(C)(C)[C@H]1C
→ COC1=CC(C)(C)C1C.F: barrier 51.6 ± 0.7 kcal/mol, energy change 22.0 ± 0.7 kcal/mol  (loss of hydrogen fluoride)
→ C=CC(C)(C)CC(F)OC: barrier 74.2 ± 2.1 kcal/mol, energy change 4.5 ± 0.7 kcal/mol

* * *

# CC(O)C(C)(C)[SiH3]
→ CC=C(C)C.O[SiH3]: barrier 35.7 ± 0.5 kcal/mol, energy change -11.7 ± 0.5 kcal/mol
→ C=CC(C)(C)[SiH3].O: barrier 66.1 ± 0.5 kcal/mol, energy change 13.3 ± 0.5 kcal/mol  (loss of water)
→ CC(C)C(C)O[SiH3]: barrier 76.3 ± 0.5 kcal/mol, energy change -25.5 ± 0.5 kcal/mol
→ CC([SiH3])C(C)(C)O: barrier 83.0 ± 0.5 kcal/mol, energy change -2.5 ± 0.5 kcal/mol
→ CC(C)[SiH3].CC=O: barrier 85.2 ± 0.5 kcal/mol, energy change 13.3 ± 0.5 kcal/mol  (loss of acetaldehyde)
→ C.CC(C)([SiH3])C=O: barrier 89.4 ± 0.5 kcal/mol, energy change 8.7 ± 0.5 kcal/mol  (loss of methane)

* * *

# C[C@]12C[C@H](N=C1F)O2
→ C=C/N=C(/F)C(C)=O: barrier 39.0 ± 0.7 kcal/mol, energy change -21.3 ± 0.6 kcal/mol
→ C=C(C)/C(F)=N\C=O: barrier 39.6 ± 2.1 kcal/mol, energy change -28.3 ± 0.6 kcal/mol